Isomers, calculated energies in kcal/mol (gas phase, electronic energies; best shapes found; machine-learned potential, ±0.5 kcal/mol)

| isomer | energy |
|---|---|
| NC(C=S)OC=O | 0.0 |
| NC1OCOC1=S | 1.5 |
| N=CC(=S)OCO | 11.0 |